Calculated reactions (electronic energies, gas phase; ±0.7 kcal/mol)

{"reactant": "C#CO[C@H](Cl)[C@](O)(F)CO", "reactions_kcal_mol": [{"product": "C#COC(Cl)C(=O)CO.F", "barrier": 49.9, "type": "loss of hydrogen fluoride"}, {"product": "C#CO/C(Cl)=C(\\O)CO.F", "barrier": 54.9, "type": "loss of hydrogen fluoride"}, {"product": "C#COC(Cl)/C(O)=C/O.F", "barrier": 61.9, "type": "loss of hydrogen fluoride"}, {"product": "O[C@@]1(F)COC[C]O[C@@H]1Cl", "barrier": 67.1}, {"product": "C#COC(Cl)/C(F)=C/O.O", "barrier": 90.4, "type": "loss of water"}, {"product": "C#COCCl.O=C(F)CO", "barrier": 97.0}]}

* * *

{"reactant": "OCOC#CF", "reactions_kcal_mol": [{"product": "C=O.O=C=CF", "barrier": 24.2, "type": "loss of formaldehyde"}, {"product": "O=C=C(F)CO", "barrier": 44.5, "type": "[1,3] shift of a group"}, {"product": "O/C=[O+]/[C-]=C/F", "barrier": 49.1, "type": "[1,4] hydrogen shift"}]}

* * *

{"reactant": "C[C@H](N)N1N[C@@H]1S", "reactions_kcal_mol": [{"product": "CC(N)NNC=S", "barrier": 30.1}, {"product": "CC(N)N(N)C=S", "barrier": 40.1}]}

* * *

{"reactant": "CC/N=C/C(Br)=C(\\C)OCC", "reactions_kcal_mol": [{"product": "C=C.CC/N=C/C(Br)C(C)=O", "barrier": 46.0, "type": "loss of ethylene"}]}